Isomers, calculated energies in kcal/mol (gas phase, electronic energies; best shapes found)

CP(Br)O/C=C/C(=O)Br  0.0
CP(Br)C(C=O)C(=O)Br  6.2 ± 0.6
CP1OC(Br)=CC(Br)O1  8.4 ± 0.6
CP1O[C@@H](Br)[C@H]1C(=O)Br  21.7 ± 0.6

---

CC(=O)C(P)NC=O  0.0
C/C(O)=C(\P)NC=O  4.7 ± 0.6
CC(=O)C(P)/N=C/O  12.1 ± 0.6
CC(OC=O)C(=N)P  12.7 ± 0.6
C/C(OC=O)=C(/N)P  13.4 ± 0.6
CC1=C(P)NC(O)O1  16.6 ± 0.6

---

C=C/C=C(\C)C(C)OC  0.0
C=C(C)C(=C)C(C)OC  1.6 ± 0.4
COC(C)C(C)=C1CC1  18.9 ± 0.4

---

C/C=N/C=C(\C)Cl  0.0
C=C(Cl)/C=N/CC  6.9 ± 0.5
C/C(Cl)=C\N1CC1  23.9 ± 0.5
CCN1C=C(Cl)C1  26.4 ± 0.5

---

S=C1OC[C@H]2[C@@H]3CC[C@@]132  0.0
C=CC(=C=S)CCC=O  2.0 ± 0.6
S=C=C1CC=COCC1  5.1 ± 0.7
S=C=C1CC[C@@H]2OC[C@H]12  5.6 ± 0.6
SC#CCCC1C=CO1  41.4 ± 0.6

---

OCC12CP(OCO1)OC2=S  0.0
OP1CC2(COC2=S)OCO1  11.5 ± 0.8
S[C@@]12OC[C@]13CP(OCO3)O2  20.3 ± 0.8
O=COC1(CPO)COC1=S  27.4 ± 0.8
OCOP(O)CC1=COC1=S  39.0 ± 0.8
OCOC1(/C=P/O)COC1=S  48.5 ± 0.8